[1,5] shift of a group, calculated (electronic energies, gas phase; closed-shell steps only)

reaction energy, barrier in kJ/mol
O=C1C=CN=NC(Cl)(Cl)O1>>O=C1OC(Cl)=NN=CC1Cl  -76 ± 3  102 ± 3
C=NC(S)/C(F)=C(\N)C(=C)N>>C=N/C=C(F)\C(N)=C(\N)CS  -26 ± 3  189 ± 9
C=CC(C)=C=NCC>>CCC/C=C(/C)C#N  -127 ± 2  200 ± 9
C=CC(=C)C#CC(O)Cl>>C=CC(=C=C=CO)CCl  23 ± 3  202 ± 3
CC1=CC=C(N)C1N>>CC1=CC(N)(N)C=C1  17 ± 2  216 ± 2
CC1C=NC=C(NO)C1>>CC1(NO)C=NC=CC1  6 ± 3  261 ± 3
CN1N[SiH2]NN=CC1=S>>CN1N[SiH2]S/C1=C\N=N  65 ± 3  261 ± 3
C=CC#CSC(=O)F>>O=C(F)CC=C=C=S  -20 ± 2  265 ± 2
C=C(C=C=CN)CC>>C#C/C=C(/CC)CN  15 ± 2  270 ± 2
C[N+](C)([O-])CCC1CO1>>C[N+]1(C)CC[CH-]OCO1  216 ± 3  310 ± 3
CSCC[N+](C)(C)[O-]>>CO[N+](C)(C)CC[S-]  119 ± 2  323 ± 2
C=CC(=C)C#CC(O)Cl>>C=CC(=C=C=CCl)CO  45 ± 3  357 ± 3